Computed activation energies (gas phase, no zero-point energy; relative to separate molecules; closed-shell steps only; from a machine-learned potential)

From N#CC=C1SS1.ON1C=CC1
  ON1C=CC1/N=C/C=C1SS1   activation energy 51.2 ± 0.8 kcal/mol

From C=C(C)/N=C\Br.OC1=C(S)CN1
  C[C@H](C[C@]1(S)CN=C1O)/N=C\Br   activation energy 30.8 ± 0.9 kcal/mol
  CC(C)=NC(Br)OC1=C(S)CN1   activation energy 40.1 ± 0.8 kcal/mol
  CC(C)=N[C@H](Br)[C@H]1NC(O)=C1S   activation energy 56.4 ± 0.8 kcal/mol

From CC#CCC(=O)SC.[CH2-][S+](C)C
  CC#C/C=C(\[O-])SC.C[S+](C)C   activation energy 11.7 ± 0.8 kcal/mol

From NC[C@](N)(F)OC#C[C@@H]1NO1
  N=C(F)CN.O=C=CC1NO1   activation energy 16.8 ± 0.8 kcal/mol
  NCC(N)(F)OC#CC(N)=O   activation energy 38.5 ± 2.2 kcal/mol
  F.N=C(CN)OC#CC1NO1   activation energy 42.4 ± 0.8 kcal/mol
  NCC(N)(F)OC1=C=CON1   activation energy 64.0 ± 0.8 kcal/mol

From C[C@H](BC(=N)F)[Si@H](S)Cl
  CC([BH-](F)C#[NH+])[SiH](S)Cl   activation energy 10.4 ± 0.6 kcal/mol
  C[C@H]([BH2-]C#[NH+])[Si@](F)(S)Cl   activation energy 24.0 ± 0.6 kcal/mol
  C[C@H](BC#N)[Si@H](S)Cl.F   activation energy 47.9 ± 0.6 kcal/mol

From CCB(C)/C=C(\Cl)OCO
  C=O.CCB(C)CC(=O)Cl   activation energy 30.4 ± 0.7 kcal/mol
  C=O.CCB(C)/C=C(/O)Cl   activation energy 49.0 ± 0.7 kcal/mol